Calculated relative energies of isomers, eV (electronic energies, gas phase; best shapes found; machine-learned potential)

| isomer | energy |
|---|---|
| CC(O)(O)N1CCCN1 | 0.00 |
| OCC(O)N1CCCN1 | 0.63 ± 0.03 |
| OC[C-](O)N1CCC[NH2+]1 | 3.55 ± 0.03 |
| OCC(O)[NH+]1CC[CH-]N1 | 4.02 ± 0.03 |

---

| isomer | energy |
|---|---|
| CO[C@H]1CS[C@H](S)C[C@@H]1C | 0.00 |
| COC[C@H]1S[C@H](S)C[C@@H]1C | 0.14 ± 0.03 |
| COC[C@@H](S)[C@@H](C)CC=S | 0.95 ± 0.03 |
| COC[C@@H](S)[C@@H](C)/C=C/S | 0.97 ± 0.03 |
| COC[C@@H](S)[C@@H](C)/C=C\S | 0.99 ± 0.03 |
| COC/C=C(\C)CC(S)S | 1.07 ± 0.03 |

---

| isomer | energy |
|---|---|
| N/C(=C/C(=O)F)CCCO | 0.00 |
| C=C(N)CCCOC(=O)F | 0.13 ± 0.03 |
| N=C1CCCOC(O)(F)C1 | 0.22 ± 0.03 |
| NC1=CC(O)(F)OCCC1 | 0.30 ± 0.03 |
| C=CC/C(N)=C\C(O)(O)F | 0.74 ± 0.03 |
| NC(/C=C(/O)F)CCC=O | 1.13 ± 0.03 |

---

| isomer | energy |
|---|---|
| OC1=CCC=C1 | 0.00 |
| C=CCC=C=O | 0.68 ± 0.01 |
| CC1CC1=C=O | 1.22 ± 0.01 |
| C=CCC#CO | 1.97 ± 0.01 |
| C=C/C=C\[C]O | 2.72 ± 0.01 |
| OC1=C2CC2C1 | 3.04 ± 0.01 |

---

| isomer | energy |
|---|---|
| C[Si](C)(C)C1CC=CC(=O)C1 | 0.00 |
| C[Si](C)(C)C1C=CC=C(O)C1 | 0.39 ± 0.03 |
| C/C=C\C(=O)/C=C\[Si](C)(C)C | 0.88 ± 0.03 |
| C[Si](C)(C)[C@]12CC=C[C@@]1(O)C2 | 1.02 ± 0.03 |
| C[Si](C)(C)[C@H]1CC[C@H]2C(=O)[C@H]21 | 1.22 ± 0.03 |

---

| isomer | energy |
|---|---|
| CCCC(=O)/C(C)=N\N | 0.00 |
| CCC/C(O)=C(\C)N=N | 0.44 ± 0.03 |
| CCC/C([O-])=C(\C)[NH+]=N | 0.54 ± 0.03 |
| CC/C=C(O)/C(C)=N\N | 0.55 ± 0.03 |